Computed reactions, easiest found (gas phase, no zero-point energy; reactants and products apart; closed-shell steps only; ±0.6 kcal/mol)

C/C=C(\Cl)C(O)SC
→ C=S.CC/C(Cl)=C\O: energy change 28.4 kcal/mol; Ea = 44.1 kcal/mol
→ C/C=C(\Cl)C=O.CS: energy change 12.7 kcal/mol; Ea = 45.4 kcal/mol  (loss of methanethiol)
→ C/C=C\Cl.CSC=O: energy change 8.7 kcal/mol; Ea = 82.3 kcal/mol
→ C=C/C(Cl)=C\SC.O: energy change 12.7 kcal/mol; Ea = 86.9 kcal/mol  (loss of water)

C1=CCOCC=1.NCSC=S
→ NCS.S=CC1C=C=CCO1: energy change 7.0 kcal/mol; Ea = 78.9 kcal/mol

BrC1N=CON1.CC(=S)N1ON1C
→ CN1ON1[C@](C)(S)[C@@H]1N=C(Br)NO1: energy change -16.4 kcal/mol; Ea = 40.5 kcal/mol  (addition)